Easiest reactions found, calculated (electronic energies, gas phase; machine-learned potential, ±0.02 eV)

reaction, barrier, reaction energy (eV)
CC[BH-]1[S+]=C1CN >> CC[BH-](C#[S+])CN  1.23  0.74
CC[BH-]1[S+]=C1CN >> CCB/C(S)=C\N  2.40  -0.35